Calculated reaction path (electronic energies, gas phase; ±0.05 eV)

S=CN=S → S1C2SN12

Reactant (Å):
S -0.865 0.169 -1.563
C -0.455 -0.239 -0.051
N 0.832 -0.182 0.450
S 1.664 1.143 0.486
H -1.148 -0.705 0.647

Transition state (Å), 0.88 eV above it:
S -0.791 -0.007 -1.578
C -0.361 -0.063 0.048
N 0.965 -0.546 0.033
S 1.211 0.996 0.554
H -0.999 -0.194 0.911

Product (Å), at 0.65 eV:
S -0.457 -0.112 -1.504
C -0.363 0.097 0.244
N 0.791 -0.580 -0.247
S 1.085 1.075 0.479
H -1.029 -0.294 0.996

Changing bonds at start, saddle and product (Å; atoms numbered as listed): S1–N3 2.66, 2.44, 1.83; C2–S4 2.59, 1.96, 1.76


C/C=C(\C=O)OCCC → C=CC.CCC(=O)C=O (loss of propene)

Reactant (Å):
C 1.652 2.519 0.002
C 0.597 1.651 -0.604
C 0.606 0.317 -0.784
C 1.747 -0.525 -0.375
O 1.873 -1.698 -0.657
O -0.417 -0.239 -1.491
C -1.063 -1.418 -0.986
C -1.972 -1.146 0.199
C -1.249 -0.963 1.528
H 1.993 3.255 -0.727
H 1.238 3.078 0.842
H 2.521 1.974 0.356
H -0.284 2.161 -0.976
H 2.512 -0.014 0.224
H -1.653 -1.761 -1.832
H -0.322 -2.178 -0.750
H -2.591 -0.275 -0.026
H -2.650 -2.000 0.277
H -0.582 -1.803 1.722
H -0.654 -0.052 1.541
H -1.961 -0.904 2.351

Transition state (Å), 2.06 eV above it:
C 0.382 2.305 0.476
C -0.073 1.326 -0.575
C 0.745 0.373 -1.206
C 2.116 0.066 -0.653
O 2.611 -1.033 -0.720
O 0.241 -0.444 -2.027
C -1.022 -1.653 -0.979
C -1.377 -0.971 0.188
C -0.716 -1.354 1.497
H 0.797 3.207 0.024
H -0.461 2.611 1.092
H 1.133 1.883 1.140
H -0.936 1.625 -1.163
H 2.662 0.903 -0.187
H -1.691 -1.682 -1.824
H -0.231 -2.388 -0.964
H -0.805 0.212 -0.028
H -2.409 -0.640 0.249
H -1.163 -2.255 1.917
H 0.344 -1.553 1.338
H -0.805 -0.560 2.237

Product (Å), at 0.05 eV:
C -0.183 2.891 0.743
C -0.688 1.648 0.003
C 0.356 1.140 -0.946
C 1.541 0.383 -0.354
O 1.699 0.234 0.832
O 0.343 1.310 -2.145
C -0.167 -2.112 -1.383
C -0.838 -2.040 -0.234
C -0.270 -2.387 1.104
H 0.088 3.680 0.043
H -0.963 3.274 1.398
H 0.687 2.651 1.350
H -1.581 1.876 -0.573
H 2.243 -0.006 -1.109
H -0.626 -1.844 -2.324
H 0.860 -2.452 -1.411
H -0.911 0.863 0.726
H -1.870 -1.707 -0.256
H -0.886 -3.137 1.600
H 0.742 -2.774 1.016
H -0.240 -1.510 1.754

Changing bonds at start, saddle and product (Å; atoms numbered as listed): O6–C7 1.44, 2.04, 3.54; C8–H17 1.09, 1.33, 3.06; C2–H17 3.77, 1.44, 1.09